Lowest calculated barriers found (electronic energies, gas phase; reactants and products apart; closed-shell steps only)

From C1=CN=CC1.C=C=NC(C)N
1. C[C@H](N)/N=C1\C[C@@H]2C=N[C@H]1C2; barrier 24.7 ± 0.8 kcal/mol, reaction energy -36.6 ± 0.8 kcal/mol  ([4+2] cycloaddition)
2. C=C(/N=C(\C)N)C1CC=NC1; barrier 30.4 ± 0.8 kcal/mol, reaction energy -39.4 ± 0.8 kcal/mol  (addition)
3. C#CN([C@H](C)N)[C@@H]1CCC=N1; barrier 43.8 ± 0.8 kcal/mol, reaction energy -4.8 ± 0.8 kcal/mol  (addition)
4. C=C=N[C@H](N)C[C@@H]1C=NCC1; barrier 60.9 ± 0.8 kcal/mol, reaction energy -19.5 ± 0.8 kcal/mol  (addition)

---

From CCC(N)(O)C1CC1
1. CCC(=O)C1CC1.N; barrier 38.4 ± 0.6 kcal/mol, reaction energy +3.6 ± 0.6 kcal/mol  (loss of ammonia)
2. CCC(=N)C1CC1.O; barrier 51.2 ± 0.6 kcal/mol, reaction energy +10.6 ± 0.6 kcal/mol  (loss of water)
3. CCC(N)=C1CC1.O; barrier 61.6 ± 0.6 kcal/mol, reaction energy +25.1 ± 0.6 kcal/mol  (loss of water)
4. C1CC1.CCC(N)=O; barrier 74.5 ± 0.6 kcal/mol, reaction energy -0.6 ± 0.6 kcal/mol
5. CC.NC(=O)C1CC1; barrier 77.7 ± 0.6 kcal/mol, reaction energy -4.9 ± 0.6 kcal/mol  (loss of ethane)

---

From CC(C)OC1(F)CS1
1. CC(C)O/C(F)=C/S; barrier 48.1 ± 0.6 kcal/mol, reaction energy +2.0 ± 0.6 kcal/mol
2. CC(C)OC(F)C=S; barrier 50.7 ± 0.6 kcal/mol, reaction energy +1.6 ± 0.6 kcal/mol
3. CC(C)OC1=CS1.F; barrier 62.4 ± 0.6 kcal/mol, reaction energy +46.6 ± 0.6 kcal/mol  (loss of hydrogen fluoride)
4. CC(C)OC(=S)CF; barrier 62.7 ± 0.6 kcal/mol, reaction energy -8.2 ± 0.6 kcal/mol
5. CC1(C)OC1(F)CS; barrier 62.9 ± 0.6 kcal/mol, reaction energy -0.1 ± 0.6 kcal/mol
6. C[C@H]1C[C@@](F)(CS)O1; barrier 69.3 ± 0.6 kcal/mol, reaction energy -5.7 ± 0.6 kcal/mol
7. CC(C)F.O=C1CS1; barrier 71.2 ± 0.6 kcal/mol, reaction energy +9.2 ± 0.6 kcal/mol

---

From C[Si](C)(C)CC(N)(O)CC#N
1. C=C(N)CC#N.C[Si](C)(C)O; barrier 41.3 ± 0.8 kcal/mol, reaction energy -7.7 ± 0.8 kcal/mol
2. C[Si](C)(C)CC(=O)CC#N.N; barrier 42.8 ± 0.8 kcal/mol, reaction energy +7.4 ± 0.8 kcal/mol  (loss of ammonia)
3. C[Si](C)(C)CC(=N)CC#N.O; barrier 48.6 ± 0.8 kcal/mol, reaction energy +12.1 ± 0.8 kcal/mol  (loss of water)
4. C=C=N.C[Si](C)(C)CC(=N)O; barrier 52.2 ± 0.8 kcal/mol, reaction energy +34.4 ± 0.8 kcal/mol
5. C[Si](C)(C)CC1(N)CC(=N)O1; barrier 81.2 ± 0.8 kcal/mol, reaction energy +10.4 ± 0.8 kcal/mol
6. C[Si](C)(C)C.N#CCC(=N)O; barrier 96.3 ± 0.8 kcal/mol, reaction energy +10.8 ± 0.8 kcal/mol

---

From O=CC1=NCCCC1
1. [C-]#[O+].[C]1CCCCN1; barrier 60.1 ± 0.6 kcal/mol, reaction energy +40.5 ± 0.6 kcal/mol  (loss of carbon monoxide)
2. C=C.C=NC(=C)C=O; barrier 65.5 ± 0.6 kcal/mol, reaction energy +50.3 ± 0.6 kcal/mol  (retro-[4+2] cycloaddition)
3. C=CCC(C=O)N=C; barrier 88.2 ± 0.6 kcal/mol, reaction energy +28.8 ± 0.6 kcal/mol
4. CCCCN=C=C=O; barrier 99.8 ± 0.7 kcal/mol, reaction energy +49.1 ± 0.6 kcal/mol

---

From S=C1C=C1
1. C#CC=S; barrier 61.5 ± 2.0 kcal/mol, reaction energy -6.5 ± 0.3 kcal/mol
2. SC1=C=C1; barrier 72.3 ± 0.3 kcal/mol, reaction energy +26.7 ± 0.3 kcal/mol  ([1,3] hydrogen shift)
3. C=C=C=S; barrier 74.8 ± 2.0 kcal/mol, reaction energy -9.0 ± 0.3 kcal/mol